Calculated reactions, lowest barriers found (gas phase, electronic energies; reactants and products apart)

Reactions of CC1(C)OC=CCC1=O
→ C=C(C)C(=O)CCC=O: Ea = 226 ± 2 kJ/mol, energy change 13 ± 2 kJ/mol
→ C=C(C)C(=O)C/C=C\O: Ea = 276 ± 2 kJ/mol, energy change 48 ± 2 kJ/mol
→ CC1(C)OC=CC=C1O: Ea = 284 ± 2 kJ/mol, energy change 29 ± 2 kJ/mol  ([1,3] hydrogen shift)

* * *

Reactions of BC[SiH2]C=O.Cc1ccoc1C
→ BC[SiH2][C@@H](O)[C@@]1(C)OC=CC1=C: Ea = 106 ± 4 kJ/mol, energy change -29 ± 4 kJ/mol  (addition)
→ BC[SiH2][C@@H](O)[C@]1(C)OC=CC1=C: Ea = 116 ± 4 kJ/mol, energy change -30 ± 4 kJ/mol  (addition)
→ BC[SiH2][C@@H](O)[C@]1(C)C=COC1=C: Ea = 138 ± 4 kJ/mol, energy change -11 ± 4 kJ/mol  (addition)
→ BC[SiH2]COC1(C)C=COC1=C: Ea = 178 ± 4 kJ/mol, energy change 32 ± 4 kJ/mol  (addition)
→ B[C@@H]([SiH2]C=O)[C@]1(C)OCC=C1C: Ea = 185 ± 4 kJ/mol, energy change -16 ± 4 kJ/mol  (addition)
→ CC1=CC[O+]2[BH2-][C@@H]([SiH2]C=O)[C@@]12C: Ea = 189 ± 4 kJ/mol, energy change -39 ± 4 kJ/mol
→ BC[Si@@H](C=O)[C@H]1CC(C)=C(C)O1: Ea = 265 ± 4 kJ/mol, energy change -51 ± 4 kJ/mol  (addition)

* * *

Reactions of CC1(OF)CN1N
→ CC(=O)CN=N.F: Ea = 21 ± 2 kJ/mol, energy change -370 ± 2 kJ/mol  (loss of hydrogen fluoride)
→ COC1(F)CN1N: Ea = 251 ± 3 kJ/mol, energy change -278 ± 2 kJ/mol

* * *

Reactions of CC(N)=O.CPC(=O)CF
→ CPC(O)(CF)OC(C)=N: Ea = 65 ± 3 kJ/mol, energy change 13 ± 3 kJ/mol  (addition)
→ C/P=C(/CF)OC(C)(N)O: Ea = 125 ± 3 kJ/mol, energy change 47 ± 3 kJ/mol  (addition)

* * *

Reactions of FC1=CPC1.FC1=NNN1
→ F[C@@H]1NNN1[C@@]1(F)C=PC1: Ea = 114 ± 3 kJ/mol, energy change -73 ± 3 kJ/mol  (addition)
→ FC1=NN(C2(F)CPC2)N1: Ea = 210 ± 3 kJ/mol, energy change -119 ± 3 kJ/mol  (addition)

* * *

Reactions of CC1=NC(O)CC1
→ CC(=N)CCC=O: Ea = 208 ± 2 kJ/mol, energy change 37 ± 2 kJ/mol
→ CC1=CCC=N1.O: Ea = 259 ± 2 kJ/mol, energy change 64 ± 2 kJ/mol  (loss of water)
→ CC1(O)CCC=N1: Ea = 278 ± 2 kJ/mol, energy change 6 ± 2 kJ/mol  ([1,3] shift of a group)
→ CC1=NC=CC1.O: Ea = 294 ± 2 kJ/mol, energy change 61 ± 2 kJ/mol  (loss of water)
→ C=C1CCC(O)N1: Ea = 302 ± 2 kJ/mol, energy change 30 ± 2 kJ/mol  ([1,3] hydrogen shift)
→ C=C1CCC=N1.O: Ea = 326 ± 2 kJ/mol, energy change 77 ± 2 kJ/mol  (loss of water)
→ CC/C(C)=N\C=O: Ea = 343 ± 2 kJ/mol, energy change 29 ± 2 kJ/mol

* * *

Reactions of CC(CN)SN1C=CCC1
→ C1=CCN=C1.CC(S)CN: Ea = 206 ± 9 kJ/mol, energy change 16 ± 3 kJ/mol
→ C1=CNCC1.CC(=S)CN: Ea = 249 ± 3 kJ/mol, energy change 53 ± 3 kJ/mol
→ C=C(C)SN1C=CCC1.N: Ea = 289 ± 3 kJ/mol, energy change 52 ± 3 kJ/mol  (loss of ammonia)
→ C/C=C\C=N\SC(C)CN: Ea = 318 ± 3 kJ/mol, energy change 6 ± 3 kJ/mol
→ C/C=C/N.SN1C=CCC1: Ea = 321 ± 3 kJ/mol, energy change 95 ± 3 kJ/mol

* * *

Reactions of CP(CN)C(F)=C=S
→ CP1[C@@H](N)[C@@]1(F)C=S: Ea = 128 ± 9 kJ/mol, energy change -26 ± 2 kJ/mol
→ C/P=C(\F)C=S.C=N: Ea = 209 ± 2 kJ/mol, energy change 60 ± 2 kJ/mol
→ C=PCN.FC#CS: Ea = 253 ± 2 kJ/mol, energy change 243 ± 2 kJ/mol